Computed reactions, easiest found (gas phase, no zero-point energy; closed-shell steps only; ±0.03 eV)

{
 "reactant": "BC1=C(C)CC=NO1",
 "reactions_ev": [
  {
   "product": "[BH2-]=C1[OH+]N=CC=C1C",
   "barrier": 1.93,
   "reaction_energy": 1.45,
   "type": "hydrogen shift"
  }
 ]
}